Calculated reaction path (gas phase, electronic energies; ±0.7 kcal/mol)

C#C/C(=C/S(C)(=O)=O)C1CC1 → C#CC(/C=C\C)=C/S(C)(=O)=O

21
reactant, positions in Å
C -1.66 1.24 -1.20
C -0.99 0.53 -2.33
C -0.74 0.08 -0.91
C 0.58 0.35 -0.29
C 1.22 -0.44 0.60
C 1.24 1.56 -0.69
C 1.78 2.58 -1.04
S 0.65 -1.97 1.25
C -0.35 -1.49 2.62
O -0.21 -2.62 0.30
O 1.81 -2.64 1.76
H -2.71 1.06 -1.04
H -1.31 2.23 -0.95
H -0.19 1.04 -2.83
H -1.57 -0.14 -2.94
H -1.19 -0.85 -0.62
H 2.18 -0.15 1.00
H 2.27 3.47 -1.34
H -0.70 -2.41 3.08
H 0.26 -0.93 3.32
H -1.19 -0.89 2.26

21
transition state, 62.4 kcal/mol above the reactant
C -1.39 0.87 -1.67
C -0.79 1.53 -2.83
C -0.81 0.06 -0.64
C 0.54 0.06 -0.22
C 1.09 -0.81 0.69
C 1.43 1.08 -0.70
C 2.19 1.95 -1.05
S 0.27 -2.14 1.47
C -0.49 -1.40 2.88
O -0.78 -2.63 0.64
O 1.29 -3.03 1.95
H -2.46 0.70 -1.79
H -1.27 1.97 -1.32
H -1.45 2.11 -3.45
H 0.27 1.70 -2.89
H -1.50 -0.59 -0.12
H 2.13 -0.72 0.98
H 2.86 2.71 -1.37
H -1.02 -2.20 3.39
H 0.28 -0.98 3.53
H -1.19 -0.63 2.55

21
product, -4.4 kcal/mol relative to the reactant
C -1.46 0.83 -1.54
C -0.89 1.91 -2.40
C -0.86 0.02 -0.64
C 0.54 0.02 -0.23
C 1.08 -0.88 0.63
C 1.45 1.05 -0.67
C 2.27 1.88 -0.97
S 0.26 -2.23 1.41
C -0.53 -1.47 2.80
O -0.77 -2.75 0.56
O 1.29 -3.08 1.90
H -2.52 0.65 -1.66
H -0.88 2.86 -1.86
H -1.51 2.04 -3.28
H 0.13 1.70 -2.71
H -1.46 -0.74 -0.18
H 2.12 -0.81 0.92
H 2.98 2.62 -1.25
H -1.03 -2.27 3.34
H 0.23 -1.00 3.42
H -1.25 -0.74 2.44

Changing bonds at start, saddle and product (Å; atoms numbered as listed): C1–H13 1.08, 1.16, 2.14; C2–C3 1.51, 2.64, 2.58; C2–H13 2.21, 1.64, 1.09


CC1=C(C#N)C1(C)C → C=C1C(=C=N)C1(C)C ([1,5] hydrogen shift)

17
reactant, positions in Å
C 1.40 0.61 1.79
C 0.35 0.08 0.89
C -0.72 -0.63 0.72
C -1.73 -1.46 1.24
N -2.58 -2.14 1.64
C -0.17 0.05 -0.52
C 0.55 -0.78 -1.56
C -0.88 1.25 -1.08
H 1.27 0.25 2.80
H 1.37 1.70 1.79
H 2.38 0.32 1.42
H -0.16 -1.17 -2.29
H 1.28 -0.18 -2.09
H 1.06 -1.63 -1.10
H -1.63 0.95 -1.81
H -1.39 1.81 -0.29
H -0.18 1.92 -1.58

17
transition state, 66.4 kcal/mol above the reactant
C 1.19 0.00 1.69
C 0.14 0.42 0.90
C -1.10 -0.18 0.64
C -1.07 -1.41 1.19
N -0.41 -2.20 1.82
C -0.35 0.42 -0.52
C 0.35 -0.47 -1.51
C -0.89 1.71 -1.09
H 1.03 -0.02 2.77
H 2.21 0.20 1.38
H 0.65 -1.57 1.72
H -0.33 -0.72 -2.33
H 1.21 0.05 -1.94
H 0.70 -1.39 -1.05
H -1.63 1.50 -1.87
H -1.37 2.31 -0.31
H -0.09 2.29 -1.53

17
product, 22.4 kcal/mol relative to the reactant
C 1.38 1.17 1.70
C 0.57 0.49 0.89
C -0.38 -0.55 0.72
C -1.07 -1.55 1.16
N -1.84 -2.41 1.60
C 0.03 0.29 -0.47
C 0.91 -0.35 -1.52
C -0.99 1.27 -1.00
H 1.45 0.92 2.75
H 1.98 1.98 1.32
H -1.48 -3.36 1.60
H 0.31 -0.88 -2.26
H 1.49 0.42 -2.04
H 1.61 -1.05 -1.06
H -1.68 0.78 -1.69
H -1.57 1.71 -0.19
H -0.49 2.08 -1.54

Bond lengths, start to saddle to product (Å; atoms in order): C1–H11 1.09, 1.66, 5.35; N5–H11 5.54, 1.23, 1.02